Isomers by computed energy, kcal/mol (gas phase, no zero-point energy; best shapes found; ±0.7 kcal/mol)

isomer,energy
O=C(F)C1=NC=CC=CC1,0.0
O=C(F)C1=NC=CCC=C1,5.9
C=C1C=N[C@@]2(C(=O)F)C[C@@H]12,11.6
O=C(F)C1=NC=C2CC2C1,36.5
O=C(F)[C@@H]1N=C[C@@]23C[C@@H]2[C@@H]13,39.4
O=C(F)[C@@H]1C[C@H]2C=C2C=N1,51.1
O=C(F)C1CC2=C(C=N1)C2,54.0
C=C(/N=C\C1=CC1)C(=O)F,59.3
O=C(F)C12CC=C(C=N1)C2,63.1